Ring closure (ring of 6), calculated reaction energy and barrier (gas phase, no zero-point energy; closed-shell steps only; machine-learned potential, ±0.6 kcal/mol)

reaction energy, barrier in kcal/mol
C/C(N=C=O)=N/C(=N)O → Cc1nc(O)[nH]c(=O)n1: -26.6, 19.4
C=C(Cl)/C(C)=C(/O)C1=C(C)C1 → CC1=C(Cl)CC2(C)CC2=C1O: -21.8, 27.1
C=CN(N)C(=C)N=C → C=C1[N-]CCC=[N+]1N: +18.3, 30.0
C=C=C=C(F)N=C=O → O=C1CC#CC(F)=N1: +18.2, 37.1
CC/C=C(\C#CC=N)NS → CCC1NC=C=C=C1NS: +40.2, 55.2